[1,2] hydrogen shift, calculated barrier and reaction energy (gas phase, no zero-point energy; closed-shell steps only; from a machine-learned potential)

barrier, reaction energy in kcal/mol
- CC(=O)OC[C+](C)C → CC(=O)/[O+]=C/C(C)C: 5.4 ± 0.3, -10.0 ± 0.3
- C[C+](C)COC(F)(F)F → CC(C)/C=[O+]/C(F)(F)F: 6.7 ± 0.6, -2.7 ± 0.6
- CCC1=C2C(CO)=[PH]12 → CCC1=C2C(CO)P12: 22.8 ± 0.6, -15.4 ± 0.6
- COC(C)(C)OC#CS → COC(C)(C)[O+]=C=C[S-]: 42.3 ± 0.6, 20.0 ± 0.7
- C/C(=N\O)OC(C)(Cl)Br → C/C(=[NH+]\[O-])OC(C)(Cl)Br: 56.9 ± 0.6, 15.0 ± 0.6
- N#C/C(=N/O)C(F)ON → N#C/C(=[NH+]/[O-])C(F)ON: 57.2 ± 0.6, 8.1 ± 0.6